Calculated barriers (electronic energies, gas phase; relative to separate molecules; closed-shell steps only; machine-learned potential)

reactant: CCC1=C(O)CNCC1
product: C.C=C1CCNCC1=O
barrier: 66 ± 1 kcal/mol

reactant: CCC1=C(O)CNCC1
product: CCC1CCNCC1=O
barrier: 68 ± 1 kcal/mol

reactant: CCC1=C(O)CNCC1
product: CCC(=C=O)CCNC
barrier: 91 ± 1 kcal/mol

reactant: CCC1=C(O)CNCC1
product: C=NC/C(O)=C(\C)CC
barrier: 108 ± 1 kcal/mol

reactant: CC#CC#C/C(Cl)=C(/O)Br
product: CC#CC#CC(Br)=C=O.Cl
barrier: 50 ± 2 kcal/mol

reactant: CC#CC#C/C(Cl)=C(/O)Br
product: Br.CC#CC#CC(Cl)=C=O
barrier: 54 ± 1 kcal/mol

reactant: C=CN(C)/C(C)=C(/C)CC
product: C/C=C(C)/C(C)=N/C.C=C
barrier: 59 ± 1 kcal/mol

reactant: C=CN(C)C(C)(C)OC
product: C=CN(C)C(=C)C.CO
barrier: 53 ± 1 kcal/mol

reactant: C=CN(C)C(C)(C)OC
product: C/C=N\C.C=C(C)OC
barrier: 57 ± 1 kcal/mol

reactant: C=CN(C)C(C)(C)OC
product: C=CNC.[CH2-][O+]=C(C)C
barrier: 70 ± 1 kcal/mol

reactant: C=CN(C)C(C)(C)OC
product: [CH-]=C[NH+](C)C(C)(C)OC
barrier: 71 ± 1 kcal/mol

reactant: CC1=CNCOC1C#N
product: C/C(C=N)=C\C#N.C=O
barrier: 38 ± 1 kcal/mol

reactant: CC1=CNCOC1C#N
product: C=N/C=C(/C)C(O)C#N
barrier: 66 ± 1 kcal/mol

reactant: CC1=CNCOC1C#N
product: CC1=CN2COC1C2=N
barrier: 82 ± 1 kcal/mol

reactant: CC1=CNCOC1C#N
product: C=C=CNCOC=C=N
barrier: 90 ± 1 kcal/mol

reactant: COC1=C(F)NCOC1
product: C=C(OC)C(=N)F.C=O
barrier: 38 ± 1 kcal/mol

reactant: COC1=C(F)NCOC1
product: C=N/C(F)=C(\CO)OC
barrier: 63 ± 1 kcal/mol

reactant: COC1=C(F)NCOC1
product: COC1=COCN=C1F.[H][H]
barrier: 70 ± 1 kcal/mol

reactant: COC1=C(F)NCOC1
product: COC1=C=NCOC1.F
barrier: 82 ± 1 kcal/mol

reactant: C#CCOCCl.COC/C=C/N
product: COCC(C=N)/C=C/COCCl
barrier: 35 ± 1 kcal/mol

reactant: C#CCOCCl.COC/C=C/N
product: C=C(COCCl)C(N)/C=C/OC
barrier: 37 ± 1 kcal/mol

reactant: CC12BC1(F)[S+]2[BH-]1CO/C1=C\S
product: CC1=[BH-]C2(F)COC(C=[SH+])=[BH-][S+]12
barrier: 24 ± 1 kcal/mol

reactant: CC12BC1(F)[S+]2[BH-]1CO/C1=C\S
product: CC1[BH-]=C(F)S[B-]12C[O+]=C2C=[SH+]
barrier: 28 ± 1 kcal/mol

reactant: CC12BC1(F)[S+]2[BH-]1CO/C1=C\S
product: CC12BC1(F)[S+]2[BH-]1COC1C=S
barrier: 65 ± 1 kcal/mol

reactant: N[C@@]12CN[C@@H](C1)SC2
product: NC1(CS)CC=NC1
barrier: 44 ± 1 kcal/mol

reactant: N[C@@]12CN[C@@H](C1)SC2
product: CSC1CC(=N)CN1
barrier: 95 ± 1 kcal/mol

reactant: N[C@@]12CN[C@@H](C1)SC2
product: CNC1CC(=N)CS1
barrier: 96 ± 1 kcal/mol

reactant: N[C@@]12CN[C@@H](C1)SC2
product: CC1NCC(=N)CS1
barrier: 98 ± 1 kcal/mol

reactant: C/N=C1/PCC(C)(C)C1Cl
product: C=NC1=CC(C)(C)CP1.Cl
barrier: 53 ± 1 kcal/mol

reactant: C/N=C1/PCC(C)(C)C1Cl
product: CNC1=PCC(C)(C)C1Cl
barrier: 54 ± 1 kcal/mol

reactant: C/N=C1/PCC(C)(C)C1Cl
product: CN1[C@@H]2[C@@H](Cl)C(C)(C)CP21
barrier: 56 ± 2 kcal/mol

reactant: C/N=C1/PCC(C)(C)C1Cl
product: CN=C=C(Cl)C(C)(C)CP
barrier: 88 ± 1 kcal/mol

reactant: C/C=N\C(=O)F.CSNC1CC1
product: CSN[C@@H]1C[C@H]1[C@H](C)/N=C(\O)F
barrier: 45 ± 1 kcal/mol

reactant: C/C=N\C(=O)F.CSNC1CC1
product: C/C=N\C(O)(F)N(SC)C1CC1
barrier: 45 ± 1 kcal/mol

reactant: C/C=N\C(=O)F.CSNC1CC1
product: CC(CSNC1CC1)/N=C(\O)F
barrier: 48 ± 1 kcal/mol

reactant: CC=C=C(C)N(C)C#N
product: CC#CC(C)N=C=NC
barrier: 40 ± 1 kcal/mol

reactant: CC=C=C(C)N(C)C#N
product: CC=C=C1CN[C]N1C
barrier: 73 ± 1 kcal/mol

reactant: CC=C=C(C)N(C)C#N
product: C#N.CC#C/C(C)=N\C
barrier: 81 ± 1 kcal/mol